Calculated barriers (gas phase, no zero-point energy; relative to separate molecules; closed-shell steps only; machine-learned potential)

CC1=[C:1]2S[C:2]12C.SC(S)O[C:4]#[N:3]>>CC1=[C:2](C)S[C:1]12[N:3]=[C:4]2OC(S)S
broken C1–C2; formed C1–N3, C1–C4
barrier 34 ± 4 kJ/mol

* * *

Fc1ccc([CH:1]=[NH:2])cc1.[O+](=[CH2:3])[O-:4]>>Fc1ccc([CH:1]2[NH:2][CH2:3]O[O:4]2)cc1
formed C1–O4, N2–C3
barrier -19 ± 4 kJ/mol

N=Cc1ccc(F)[cH:2][cH:1]1.[O+](=[CH2:3])[O-:4]>>N=CC1=CC=C(F)[C@H:2]2[C@@H:1]1[CH2:3]O[O:4]2
formed C1–C3, C2–O4
barrier 18 ± 4 kJ/mol

N=Cc1cc[c:1](F)[cH:2]c1.[O+](=[CH2:3])[O-:4]>>N=CC1=C[C@H:2]2[C@@:1](F)(C=C1)[CH2:3]O[O:4]2
formed C1–C3, C2–O4
barrier 37 ± 4 kJ/mol

N=C[c:1]1ccc(F)c[cH:2]1.[O+](=[CH2:3])[O-:4]>>N=C[C@:1]12C=CC(F)=C[C@H:2]1[O:4]O[CH2:3]2
formed C1–C3, C2–O4
barrier 43 ± 4 kJ/mol

N=Cc1cc[c:1](F)[cH:2]c1.[O+](=[CH2:3])[O-:4]>>N=CC1=C[C@@H:2]2[C@:1](F)(C=C1)[O:4]O[CH2:3]2
formed C1–O4, C2–C3
barrier 47 ± 4 kJ/mol

N=[CH:1]c1ccc(F)cc1.[O+](=[CH2:2])[O-:3]>>N=[C:1](c1ccc(F)cc1)[CH2:2]O[OH:3]
broken C1–H4; formed C1–C2, H4–O3
barrier 69 ± 4 kJ/mol

* * *

C(=[O:3])[OH:4].O=C[CH:1]=[NH:2]>>O=C[CH:1]([NH2:2])[O:3]C=[O:4]
broken O4–H5; formed C1–O3, N2–H5
barrier 47 ± 2 kJ/mol

N=C[CH:1]=[O:2].O=C[OH:3]>>N=C[CH:1]([OH:2])[O:3]C=O
broken O3–H4; formed C1–O3, O2–H4
barrier 182 ± 2 kJ/mol

C(C=[O:2])=[NH:1].O=[CH:3]O>>O=[C:3](O)[NH:1]/C=C\[OH:2]
broken C3–H4; formed N1–C3, O2–H4
barrier 216 ± 3 kJ/mol

C(C=[O:2])=[NH:1].O=C[OH:3]>>O=C[O:3][NH:1]/C=C\[OH:2]
broken O3–H4; formed N1–O3, O2–H4
barrier 218 ± 2 kJ/mol

C(C=[O:2])=[NH:1].O[CH:4]=[O:3]>>O[CH:4]1[O:2]C=C[NH:1][O:3]1
formed N1–O3, O2–C4
barrier 238 ± 2 kJ/mol

* * *

C1CC1[CH:1]=[NH:2].C[P:4](C)(C)=[CH2:3]>>C[P:4]1(C)(C)[CH:1](C2CC2)[NH:2][CH2:3]1
formed C1–P4, N2–C3
barrier 205 ± 3 kJ/mol

C[P:4](C)(C)=[CH2:3].N=C[CH:1]1C[CH2:2]1>>C[P:4]1(C)(C)[CH:1](C=N)C[CH2:2][CH2:3]1
broken C1–C2; formed C1–P4, C2–C3
barrier 228 ± 9 kJ/mol

* * *

CC(=O)C(=O)O/C=[N:1]/[CH2:2][NH2:3]>>CC(=O)C(=O)OC=[NH:1].[CH2:2]=[NH:3]
broken N1–C2, N3–H4; formed N1–H4
barrier 260 ± 3 kJ/mol

* * *

OC[CH:1]=[NH:2].[SH2:3]>>OC[CH:1]([NH2:2])[SH:3]
broken S3–H4; formed C1–S3, N2–H4
barrier 95 ± 2 kJ/mol

OC[CH:1]=[NH:2].[SH2:3]>>OC[CH2:1][NH:2][SH:3]
broken S3–H4; formed C1–H4, N2–S3
barrier 280 ± 8 kJ/mol

N=[CH:1]CO.[SH2:2]>>N=[C:1](CO)[SH:2].[H:3][H:4]
broken C1–H3, S2–H4; formed C1–S2, H3–H4
barrier 340 ± 2 kJ/mol

O[CH2:3][CH:1]=[NH:2].[SH2:4]>>O[CH2:3][SH:4].[CH:1][NH2:2]
broken C1–C3, S4–H5; formed N2–H5, C3–S4
barrier 391 ± 1 kJ/mol

* * *

CN(C)[CH3:3].COC(=O)[CH:1]=[NH:2]>>COC(=O)[CH:1]([NH2:2])[CH2:3]N(C)C
broken C3–H4; formed C1–C3, N2–H4
barrier 190 ± 3 kJ/mol

* * *

CN1C=[C:1](Cl)[CH2:2][O:3][O:4]1>>C/[N+](=C/[CH:1](Cl)[CH:2]=[O:3])[O-:4]
broken C2–H5, O3–O4; formed C1–H5
barrier 60 ± 2 kJ/mol

CN1C=C(Cl)[CH2:1][O:2][O:3]1>>C/[N+](=C/C(Cl)=[CH:1]\[OH:2])[O-:3]
broken C1–H4, O2–O3; formed O2–H4
barrier 93 ± 2 kJ/mol